Isomers by computed energy, kcal/mol (gas phase, electronic energies; best shapes found; machine-learned potential, ±0.6 kcal/mol)

[BH3-]C1=[NH+]CC=C(F)C1 < BC1CC(F)=CCN1 < BC(F)(C=C)CC=N < FC1=CC[NH2+][C@@H]2[BH2-][C@H]12
0.0, 3.5, 13.6, 19.1

CC(=C=CN=C=O)C=O < CC(C#CN=C=O)C=O < C=C(C#CN=C=O)CO < CC(=C=C=NC=O)C=O < CC1(C#CN=C=O)CO1 < CC1=C=C=NC(=O)OC1
0.0, 8.9, 17.9, 24.5, 29.0, 42.5

NCC#CC=C=O < NCC#CC#CO < OC#C/C=C1\CN1 < OC=C=C=C1CN1
0.0, 26.2, 36.4, 37.7

C=CC=C=C(C)OC(=O)CS(C)(=O)=O < C=CC(C#CC)OC(=O)CS(C)(=O)=O < C=CC(C#CC)OC1(O)CS(=C)(=O)O1
0.0, 2.0, 70.1